Lowest calculated barriers found (gas phase, electronic energies; relative to separate molecules; products in contact; closed-shell steps only; machine-learned potential)

Start: N=C=C1CC1=O.NC(N=O)OCC(=O)C=O

| product | barrier (kJ/mol) | reaction energy (kJ/mol) | kind |
|---|---|---|---|
| N=C(C1=C(O)C1)[C@@H](O[C@H](N)N=O)C(=O)C=O | 288 ± 5 | -96 ± 5 | addition |

Start: NO/C([SiH3])=C1/CCOC1

| product | barrier (kJ/mol) | reaction energy (kJ/mol) | kind |
|---|---|---|---|
| C=C(CC=O)C([SiH3])ON | 287 ± 9 | 10 ± 3 |  |

Start: BrC1=NCCC1.O=C1SC1(O)Cl

| product | barrier (kJ/mol) | reaction energy (kJ/mol) | kind |
|---|---|---|---|
| BrC1=[NH+]CCC1.O=C([S-])C(=O)Cl | -54 ± 4 | -89 ± 4 |  |
| O[C@@]1(N2CCC=C2Br)S[C@@]1(O)Cl | 153 ± 4 | -39 ± 4 | addition |